Substituent effects on [R]C([O-])CC(=C)C#N ([1,3] hydrogen shift), computed (gas phase, electronic energies; lowest routes found; ±0.6 kcal/mol)

R = isopropyl: C=C(C#N)CC([O-])C(C)C → C=C(C#N)[CH-]C(O)C(C)C

| R | barrier relative to R = H (kcal/mol) | reaction energy (kcal/mol) |
|---|---|---|
| H | 0.0 | -1.9 |
| silyl | 1.8 | 2.2 |
| carboxy | 3.3 | 3.7 |
| aminomethyl | 5.3 | 4.3 |
| methylsulfonyl | 12.6 | 13.8 |
| isopropyl | 1.5 | 1.3 |
| methyl | 0.8 | 0.0 |
(R = H: 28.8 kcal/mol)